Isomers, calculated energies in eV (gas phase, electronic energies; best shapes found; machine-learned potential, ±0.03 eV)

CC#CC1=CNP(C(=S)Cl)C1 < CC#CC1=CP(C(=S)Cl)NC1 < C=C=C=C1CNP(C(=S)Cl)C1 < C=C=C=C1CNP(#CSCl)C1 < S=C(Cl)P1C[C-]2C#CC[NH+]1C2
0.00, 0.16, 0.75, 1.62, 3.63